Calculated relative energies of isomers, kcal/mol (gas phase, electronic energies; best shapes found; from a machine-learned potential, ±0.7 kcal/mol)

CCC(C=O)C(=O)/C=N/N  0.0
C/C=C(\CO)C(=O)/C=N/N  8.9
CCC1(C(=O)/C=N/N)CO1  22.6
CCC1(C(O)=C=NN)CO1  50.2
CCC1(C(=O)/C=N/N)[CH-][OH+]1  84.4